Loss of hydrogen bromide, calculated barrier (gas phase, electronic energies; closed-shell steps only; ±0.6 kcal/mol)

barrier in kcal/mol
[SiH3]CC(=S)Br → Br.[SiH3]C=C=S: 38
CS(=O)(=O)CC(=S)Br → Br.CS(=O)(=O)C=C=S: 41
CC(C)(C)CC(=S)Br → Br.CC1(C)CC(=S)C1: 69
C=C([C@@H](C)[C@@](C)(Cl)Br)[C@@H](C)N → Br.C=C(/C(C)=C(/C)Cl)C(C)N: 44
CC(=O)CC(=S)Br → Br.CC(=O)C=C=S: 41
COC(=O)CC(=S)Br → Br.COC(=O)C=C=S: 43